Calculated barriers for different R in [R]c1ccc(CF)[nH]1 ([1,5] hydrogen shift) (gas phase, electronic energies; lowest routes found; ±0.7 kcal/mol)

R = acetoxy: CC(=O)Oc1ccc(CF)[nH]1 → CC(=O)OC1C=CC(CF)=N1

| R | barrier (kcal/mol) | reaction energy (kcal/mol) |
|---|---|---|
| tert-butyl | 48.2 | 14.5 |
| trimethylsilyl | 48.8 | 12.5 |
| H | 48.9 | 14.2 |
| mercapto | 51.4 | 16.8 |
| acetoxy | 52.8 | 14.4 |
| cyano | 53.6 | 20.0 |